Lowest calculated barriers found (gas phase, no zero-point energy; reactants and products apart; closed-shell steps only; from a machine-learned potential)

reactant: CC1=CSNN1.OCCSF
product: C[C@]1(F)NNS[C@H]1SCCO
barrier: 37 ± 1 kcal/mol
reaction energy: -39 ± 1 kcal/mol

reactant: CC1=CSNN1.OCCSF
product: CC1(OCCSF)CSNN1
barrier: 45 ± 1 kcal/mol
reaction energy: -16 ± 1 kcal/mol

reactant: S[C@H]1CC[C@H]1CBr
product: S[C@H]1CCC[C@H]1Br
barrier: 57 ± 1 kcal/mol
reaction energy: -18 ± 1 kcal/mol

reactant: S[C@H]1CC[C@H]1CBr
product: Br.C=C1CCC1S
barrier: 60 ± 1 kcal/mol
reaction energy: 22 ± 1 kcal/mol

reactant: S[C@H]1CC[C@H]1CBr
product: S[C@H]1CC[C@@H](Br)C1
barrier: 60 ± 1 kcal/mol
reaction energy: -17 ± 1 kcal/mol

reactant: S[C@H]1CC[C@H]1CBr
product: BrCC1C=CC1.S
barrier: 72 ± 1 kcal/mol
reaction energy: 26 ± 1 kcal/mol

reactant: COC1=CNCO1
product: C=[NH+]/C=C(\[O-])OC
barrier: 18 ± 1 kcal/mol
reaction energy: -7 ± 1 kcal/mol

reactant: COC1=CNCO1
product: COC1[CH-][NH+]=CO1
barrier: 67 ± 1 kcal/mol
reaction energy: 27 ± 1 kcal/mol

reactant: COC1=CNCO1
product: COC1=[O+][CH-]NC1
barrier: 71 ± 1 kcal/mol
reaction energy: 44 ± 2 kcal/mol

reactant: C=C(F)C(CN)C(F)=C=NS
product: NC[C@H]1[C@@]2(F)/C(=N/S)C[C@@]12F
barrier: 28 ± 1 kcal/mol
reaction energy: 1 ± 1 kcal/mol

reactant: C=C(F)C(CN)C(F)=C=NS
product: C=C(F)/C=C(F)/C=N\S.C=N
barrier: 46 ± 1 kcal/mol
reaction energy: 5 ± 1 kcal/mol

reactant: C=C(F)C(CN)C(F)=C=NS
product: C=C(F)C(=C=C=NS)CN.F
barrier: 73 ± 1 kcal/mol
reaction energy: 12 ± 1 kcal/mol